Calculated reaction path (gas phase, electronic energies; ±0.5 kcal/mol)

CC(=O)C(O)CCO → C[C@@]1(O)OCC[C@@H]1O

Reactant (Å):
C 0.56 0.76 0.63
O 0.69 2.10 1.07
C 0.55 0.76 -0.90
O -0.07 1.63 -1.46
C 1.37 -0.27 -1.62
C -0.72 0.15 1.21
C -0.96 -1.31 0.87
O -1.22 -1.52 -0.51
H 1.43 0.21 1.00
H 0.20 2.63 0.43
H 1.16 -1.26 -1.24
H 2.42 -0.04 -1.44
H 1.16 -0.22 -2.69
H -0.67 0.27 2.29
H -1.57 0.75 0.86
H -1.77 -1.70 1.48
H -0.07 -1.90 1.10
H -2.02 -1.04 -0.74

Transition state (Å), 35 kcal/mol above it:
C 0.55 0.56 0.71
O 0.85 1.93 0.79
C 0.27 0.20 -0.75
O -0.58 1.04 -1.34
C 1.41 -0.34 -1.56
C -0.72 0.16 1.47
C -1.14 -1.14 0.82
O -0.85 -0.99 -0.59
H 1.41 0.01 1.09
H 0.26 2.34 0.14
H 1.88 -1.19 -1.07
H 2.14 0.46 -1.67
H 1.06 -0.62 -2.55
H -0.55 0.06 2.54
H -1.47 0.93 1.30
H -2.19 -1.38 0.93
H -0.54 -1.98 1.17
H -1.32 -0.05 -1.06

Product (Å), at -7 kcal/mol:
C 0.58 0.48 0.73
O 0.93 1.84 0.75
C 0.15 -0.03 -0.64
O -0.77 0.94 -1.10
C 1.25 -0.26 -1.64
C -0.62 0.09 1.59
C -1.09 -1.21 0.93
O -0.49 -1.25 -0.38
H 1.47 -0.08 1.04
H 0.25 2.29 0.24
H 1.93 -1.03 -1.28
H 1.79 0.67 -1.80
H 0.83 -0.60 -2.59
H -0.36 -0.04 2.64
H -1.37 0.87 1.51
H -2.17 -1.26 0.83
H -0.75 -2.09 1.47
H -1.09 0.66 -1.97

Bond lengths, start to saddle to product (Å; atoms in order): O8–H18 0.96, 1.15, 2.55; C3–O8 2.91, 1.64, 1.40; O4–H18 3.38, 1.35, 0.96